Calculated barriers for different R in [R]C=CCS ([1,3] shift of a group) (electronic energies, gas phase; closed-shell steps only; lowest routes found; machine-learned potential)

R = methoxy: CO/C=C/CS → C=CC(S)OC

R,barrier / kJ/mol,reaction energy / kJ/mol
dimethylphosphino,243 ± 9,4 ± 2
dimethylamino,177 ± 2,24 ± 2
chloromethyl,215 ± 2,6 ± 2
chloro,216 ± 2,8 ± 1
dihydroxyboryl,217 ± 2,11 ± 2
methoxy,191 ± 2,11 ± 2
isopropyl,236 ± 9,3 ± 2
methyl,211 ± 2,3 ± 1